Computed reactions, easiest found (electronic energies, gas phase; products apart; from a machine-learned potential)

reaction, reaction energy, barrier (kJ/mol)
C=C(O)C/C(C)=C\C -> C=C[C@]1(C)C[C@@]1(C)O | 48 ± 1 | 201 ± 2
C=C(O)C/C(C)=C\C -> C/C=C(/C)CC(C)=O | -50 ± 1 | 240 ± 2
C=C(O)C/C(C)=C\C -> C=C1C[C@H](C)[C@H](C)O1 | -45 ± 1 | 285 ± 8
C=C(O)C/C(C)=C\C -> C#CO.C=C(C)CC | 211 ± 1 | 344 ± 1
C=C(O)C/C(C)=C\C -> C=C=O.CC=C(C)C | 66 ± 1 | 369 ± 2